Calculated reactions, lowest barriers found (gas phase, no zero-point energy; products apart; closed-shell steps only; from a machine-learned potential)

**CC1N=C1[BH2-]/[O+]=C/CC1C=C1**

| product | barrier (kJ/mol) | reaction energy (kJ/mol) |
|---|---|---|
| CC1N=C1BOCCC1=CC1 | 237 ± 3 | -133 ± 3 |

**CSC[C@H]1C[C@@H](Cl)[C@H]1N=O**

| product | barrier (kJ/mol) | reaction energy (kJ/mol) |
|---|---|---|
| CS/C=C\CC(Cl)/C=N/O | 155 ± 3 | -83 ± 3 |

**C/C(N)=C1\CCCC(Cl)C1=N**

| product | barrier (kJ/mol) | reaction energy (kJ/mol) |
|---|---|---|
| C/C(N)=C1\CCC=CC1=N.Cl | 234 ± 3 | 58 ± 3 |

**C=C(C)S/C(=C\C)CCC**

| product | barrier (kJ/mol) | reaction energy (kJ/mol) |
|---|---|---|
| C=CC1(CCC)SC1(C)C | 194 ± 3 | -12 ± 3 |
| C=CC.C=CC(=S)CCC | 246 ± 3 | 91 ± 3 |
| C=C.C=C(C)SC(=C)CC | 248 ± 3 | 117 ± 3 |
| C#CC.CCCC(=S)CC | 253 ± 3 | 142 ± 3 |
| C=C=C.CCCC(=S)CC | 259 ± 3 | 148 ± 3 |
| C=C(C)C(C)C(=S)CCC | 266 ± 9 | -10 ± 3 |
| C=C1C[C@H](C)[C@H](CCC)S1 | 432 ± 3 | -74 ± 3 |